Isomers, calculated energies in eV (gas phase, electronic energies; best shapes found; from a machine-learned potential, ±0.02 eV)

COC(N)=C=C=O < COC#CC(N)=O < COC#CC(=N)O
0.00, 0.60, 1.09

SC1=CCCCCO1 < SC1CCCC=CO1 < C=CCOC(S)C=C
0.00, 0.04, 0.95